Computed reactions, easiest found (gas phase, no zero-point energy; relative to separate molecules; products apart, ions in contact; closed-shell steps only; machine-learned potential)

reaction, barrier, reaction energy (kJ/mol)
BrC1=CCSS1.CN(S)CO >> CN(CO)S[C@H]1CSS[C@@H]1Br  144 ± 3  -104 ± 3
BrC1=CCSS1.CN(S)CO >> C[N+](S)(CO)C1=CCSS1.[Br-]  156 ± 3  17 ± 3
BrC1=CCSS1.CN(S)CO >> CN(S)COC1(Br)CCSS1  216 ± 3  -76 ± 3
C1=NC2CCN1O2 >> C=C.c1ncon1  117 ± 2  -11 ± 2
C1=NC2CCN1O2 >> O=NC1CCC=N1  211 ± 2  26 ± 2
C/C(C=S)=N/S >> CC(C[S-])=[N+]=S  144 ± 9  109 ± 9
C/C(C=S)=N/S >> C/C(C=S)=[NH+]/[S-]  195 ± 2  1 ± 2
C/C(C=S)=N/S >> C=C(C=S)NS  273 ± 2  32 ± 2
CSB(C)C(N)(Cl)SC >> CSB(C)C(=[NH2+])SC.[Cl-]  55 ± 3  10 ± 3
F/C=N/[C@]12C[C@H]1CO2 >> C=CCC(=O)/N=C/F  139 ± 9  -155 ± 2
F/C=N/[C@]12C[C@H]1CO2 >> FC/N=C1/CC=CO1  197 ± 3  -151 ± 2
F/C=N/[C@]12C[C@H]1CO2 >> [O-]CC1CC1=[N+]=CF  260 ± 2  251 ± 3
F/C=N/[C@]12C[C@H]1CO2 >> OCC1C=C1/N=C/F  268 ± 2  61 ± 2
NOCC(N)C(=O)Cl >> Cl.NOCC(N)=C=O  203 ± 2  129 ± 2
NOCC(N)C(=O)Cl >> NOC/C(N)=C(\O)Cl  318 ± 2  59 ± 2
CNCC(C)N(C)C(C)=N >> CC#N.CNCC(C)NC  263 ± 3  39 ± 3
CNCC(C)N(C)C(C)=N >> C=C(C)N(C)C(C)=N.CN  286 ± 3  68 ± 3
CNCC(C)N(C)C(C)=N >> C=C([NH-])[NH+](C)C(C)CNC  292 ± 3  165 ± 3
CNCC(C)N(C)C(C)=N >> C.CN/C=C/N(C)C(C)=N  380 ± 9  67 ± 3
CNCC(C)N(C)C(C)=N >> C=CN(C)C(C)=N.CNC  472 ± 3  84 ± 3
CCC(F)CC=O >> CC/C=C/C=O.F  232 ± 2  43 ± 2
CCC(F)CC=O >> C/C=C/CC=O.F  253 ± 2  58 ± 2
CCC(F)CC=O >> C/C=C\F.C=CO  272 ± 2  140 ± 2
CCC(F)CC=O >> CCC(F)/C=C\O  290 ± 2  27 ± 2
CCC(F)CC=O >> O[C@H]1CC[C@H](F)C1  339 ± 2  -29 ± 2